Calculated reactions (gas phase, no zero-point energy; relative to separate molecules; from a machine-learned potential, ±0.6 kcal/mol)

CS([CH2:1]S)=[O:2].C[C:3](O)=[O:4]>>C[S+]([CH-:1]S)[O:2][C:3](C)(O)[OH:4]
broken C1–H5; formed O2–C3, H5–O4
Ea = 40.3 kcal/mol

C[C:3](O)=[O:4].SCS([CH3:1])=[O:2]>>C[C:3](O)([O:2][S+](CS)[CH2-:1])[OH:4]
broken C1–H5; formed O2–C3, H5–O4
Ea = 42.6 kcal/mol

CS(=O)C[SH:1].C[C:2](O)=[O:3]>>CS(=O)C[S:1][C:2](C)(O)[OH:3]
broken S1–H4; formed S1–C2, H4–O3
Ea = 43.4 kcal/mol

---

C[C:2](=O)[OH:3].ClC[SH:1]>>C[C:2](=O)[S:1]CCl.[OH2:3]
broken S1–H4, C2–O3; formed S1–C2, H4–O3
Ea = 39.0 kcal/mol

C[C:2](O)=[O:3].ClC[SH:1]>>C[C:2](O)([S:1]CCl)[OH:3]
broken S1–H4; formed S1–C2, H4–O3
Ea = 39.4 kcal/mol